Substituent effects on [R]C=CCOC=C, computed (gas phase, no zero-point energy; closed-shell steps only; lowest routes found)

R = methylthio: C=COC/C=C/SC → CSC1=CCOC1C

| R | barrier (kcal/mol) | reaction energy (kcal/mol) |
|---|---|---|
| methylthio | 80.7 ± 0.6 | -19.5 ± 0.6 |
| dimethylphosphino | 85.8 ± 0.7 | -19.4 ± 0.6 |
| isopropenyl | 90.4 ± 0.4 | -18.5 ± 0.4 |
| allyl | 90.4 ± 0.4 | -19.7 ± 0.4 |
| aminomethyl | 90.5 ± 2.1 | -19.3 ± 0.6 |
| ethyl | 90.9 ± 0.3 | -19.8 ± 0.3 |